Dissociation, calculated (electronic energies, gas phase; products apart, ions in contact; closed-shell steps only; from a machine-learned potential)

(barrier, reaction energy; kcal/mol)
- C[C@@H](N(O)N(C)C)[C@@](C)(N)Cl → CC(=[NH2+])C(C)N(O)N(C)C.[Cl-]: 21.5 ± 0.8, 1.9 ± 0.8
- CCCC(C)(N=O)SNC → CCC/C(C)=N/[O-].C[NH+]=S: 33.4 ± 2.1, 24.3 ± 2.1
- [N-]=[N+]=N/C=C\S → N#N.[N-]=CC=[SH+]: 31.8 ± 2.0, 5.3 ± 2.0
- CCC(C(=O)O)N(N)CN → C=[NH2+].CCC([N-]N)C(=O)O: 60.9 ± 2.1, 59.4 ± 2.1